Calculated reactions, lowest barriers found (gas phase, no zero-point energy; relative to separate molecules; from a machine-learned potential)

# CS.O=C1C=CC(=O)C(Br)=C1

| product | barrier (kcal/mol) | reaction energy (kcal/mol) |
|---|---|---|
| CSC1(O)C=CC(=O)C(Br)=C1 | 32.2 ± 2.1 | -8.8 ± 0.8 |
| CS[C@H]1C(=O)C=CC(=O)[C@@H]1Br | 45.2 ± 0.8 | -19.4 ± 0.8 |
| CSC1CC(=O)C(Br)=CC1=O | 45.8 ± 0.8 | -19.6 ± 0.8 |
| CSC1CC(=O)C=C(Br)C1=O | 48.1 ± 0.8 | -19.7 ± 0.8 |

# CS.O=C1C=CC(=O)C(B(O)O)=C1

| product | barrier (kcal/mol) | reaction energy (kcal/mol) |
|---|---|---|
| CSC1(O)C=CC(=O)C=C1B(O)O | 33.4 ± 2.2 | -5.3 ± 0.9 |
| CSC1CC(=O)C(B(O)O)=CC1=O | 44.7 ± 0.9 | -19.4 ± 0.9 |
| CSC1CC(=O)C=C(B(O)O)C1=O | 48.9 ± 0.9 | -16.9 ± 0.9 |

# C=C(C)C1=CC(=O)C=CC1=O.CS

| product | barrier (kcal/mol) | reaction energy (kcal/mol) |
|---|---|---|
| CSC/C(C)=C1\CC(=O)C=CC1=O | 29.0 ± 0.9 | -18.6 ± 0.9 |
| C=C(C)[C@H]1C(=O)C=CC(=O)[C@@H]1SC | 42.8 ± 0.9 | -16.9 ± 0.9 |

# CO.O=C1C=CC(=O)C(C2CC2)=C1

| product | barrier (kcal/mol) | reaction energy (kcal/mol) |
|---|---|---|
| COC1(O)C=CC(=O)C(C2CC2)=C1 | 36.6 ± 0.6 | -3.9 ± 0.5 |
| CO[C@H]1C(=O)C=CC(=O)[C@@H]1C1CC1 | 53.2 ± 0.6 | -7.5 ± 0.6 |

# CO.CS(=O)C1=CC(=O)C=CC1=O

| product | barrier (kcal/mol) | reaction energy (kcal/mol) |
|---|---|---|
| COC1C(=O)C=CC([O-])=C1[S+](C)O | 16.3 ± 0.9 | 3.8 ± 0.9 |
| C[S+](O)C1=C([O-])C=CC(=O)C1CO | 52.5 ± 1.0 | -8.7 ± 0.9 |
| CO[S+](C)C1=C([O-])C=CC(=O)C1O | 80.6 ± 0.9 | 3.1 ± 0.9 |

# CC1=CC(=O)C=CC1=O.CO

| product | barrier (kcal/mol) | reaction energy (kcal/mol) |
|---|---|---|
| COC1(O)C=CC(=O)C(C)=C1 | 36.3 ± 0.5 | -4.6 ± 0.5 |
| COC1CC(=O)C=C(C)C1=O | 49.5 ± 0.5 | -11.0 ± 0.5 |
| CO[C@H]1C(=O)C=CC(=O)[C@@H]1C | 53.2 ± 0.5 | -7.8 ± 0.5 |

# CN=[N+]=[N-].COCC1=CC(=O)C=CC1=O

| product | barrier (kcal/mol) | reaction energy (kcal/mol) |
|---|---|---|
| COCC1=CC(=O)[C@H]2[C@H](N=NN2C)C1=O | 16.1 ± 1.1 | -19.1 ± 1.1 |
| COC[C@]12N=NN(C)[C@H]1C(=O)C=CC2=O | 17.4 ± 1.1 | -19.9 ± 1.1 |

# CN=[N+]=[N-].O=C1C=CC(=O)C=C1

| product | barrier (kcal/mol) | reaction energy (kcal/mol) |
|---|---|---|
| CN1N=N[C@H]2C(=O)C=CC(=O)[C@H]21 | 15.5 ± 0.8 | -18.4 ± 0.8 |
| CN1N=NOC12C=CC(=O)C=C2 | 24.0 ± 0.8 | 8.3 ± 0.8 |
| CN1N=NC2(C=CC(=O)C=C2)O1 | 33.8 ± 0.8 | 18.3 ± 0.9 |